Computed reactions, easiest found (gas phase, electronic energies; reactants and products apart; closed-shell steps only; from a machine-learned potential)

reactant: C=C(N)/C=C\S.S=CC1=CS1
product: NC1=C[C@H](S)[C@H]2S[C@@]2(C=S)C1
barrier: 35 ± 3 kJ/mol
reaction energy: -321 ± 3 kJ/mol

reactant: C=C(N)/C=C\S.S=CC1=CS1
product: N=C(/C=C\S)CC1(C=S)CS1
barrier: 40 ± 3 kJ/mol
reaction energy: -239 ± 3 kJ/mol

reactant: C=C(N)/C=C\S.S=CC1=CS1
product: NC1(/C=C\S)CC2(C=S)[CH-][S+]12
barrier: 51 ± 3 kJ/mol
reaction energy: -21 ± 3 kJ/mol

---

reactant: C=CC1(S)C=CN=C1C=O
product: C=CC1=CC=NC1(S)C=O
barrier: 124 ± 3 kJ/mol
reaction energy: -25 ± 3 kJ/mol

reactant: C=CC1(S)C=CN=C1C=O
product: C=CC1C=NC(C=O)=C1S
barrier: 136 ± 3 kJ/mol
reaction energy: -32 ± 3 kJ/mol

reactant: C=CC1(S)C=CN=C1C=O
product: C=CC1(C=O)N=CC=C1S
barrier: 136 ± 3 kJ/mol
reaction energy: -16 ± 3 kJ/mol

reactant: C=CC1(S)C=CN=C1C=O
product: C=CC1=C(C=O)N=CC1S
barrier: 137 ± 3 kJ/mol
reaction energy: -29 ± 3 kJ/mol

reactant: C=CC1(S)C=CN=C1C=O
product: O=C[C@]12N=C[C@@H]3C[C@H]1[C@@]32S
barrier: 183 ± 3 kJ/mol
reaction energy: +53 ± 3 kJ/mol

reactant: C=CC1(S)C=CN=C1C=O
product: C=C1[C@H]2C=N[C@H](C=O)[C@@]12S
barrier: 327 ± 3 kJ/mol
reaction energy: +83 ± 3 kJ/mol

---

reactant: C=CO/N=C(\C)C(C)=N
product: C.C=CO/N=C(\C)C#N
barrier: 432 ± 3 kJ/mol
reaction energy: +49 ± 3 kJ/mol

---

reactant: FC(F)(F)C1C=CCCC1
product: C=C.C=C/C=C/C(F)(F)F
barrier: 287 ± 3 kJ/mol
reaction energy: +196 ± 3 kJ/mol

reactant: FC(F)(F)C1C=CCCC1
product: F.FC(F)=C1C=CCCC1
barrier: 306 ± 3 kJ/mol
reaction energy: +112 ± 3 kJ/mol

reactant: FC(F)(F)C1C=CCCC1
product: C1=CCCC=C1.FC(F)F
barrier: 363 ± 3 kJ/mol
reaction energy: +114 ± 3 kJ/mol

---

reactant: C=C1CC(C)=C(F)NC1O
product: C=C(C=O)CC(C)C(=N)F
barrier: 163 ± 3 kJ/mol
reaction energy: -19 ± 3 kJ/mol

reactant: C=C1CC(C)=C(F)NC1O
product: C=C(C=O)C/C(C)=C(\N)F
barrier: 194 ± 3 kJ/mol
reaction energy: +35 ± 3 kJ/mol

reactant: C=C1CC(C)=C(F)NC1O
product: C=C1C=NC(F)=C(C)C1.O
barrier: 224 ± 3 kJ/mol
reaction energy: +35 ± 3 kJ/mol

reactant: C=C1CC(C)=C(F)NC1O
product: C[C@]12C[C@@]1(C)C(F)=N[C@@H]2O
barrier: 306 ± 3 kJ/mol
reaction energy: -8 ± 3 kJ/mol

reactant: C=C1CC(C)=C(F)NC1O
product: C=C1CC(C)=C=NC1O.F
barrier: 323 ± 3 kJ/mol
reaction energy: +205 ± 3 kJ/mol

---

reactant: C/C=C1/OP1C.FC1(Cl)NO1
product: C[C@H]1N[C@](F)(Cl)OP(C)C1=O
barrier: 117 ± 10 kJ/mol
reaction energy: -437 ± 3 kJ/mol